Loss of water, calculated reaction energy and barrier (electronic energies, gas phase; products apart; closed-shell steps only)

(reaction energy, barrier; kcal/mol)
CCN(O)CCC1CC1>>CC/N=C\CC1CC1.O  -20.3 ± 0.6  60.8 ± 0.6
C[C@@H]1C[C@@](C)(O)SC1(O)O>>CC1=CC(C)C(O)(O)S1.O  +13.9 ± 0.7  70.7 ± 0.7
C#CC(=O)C(C)(O)CS>>C#CC(=O)/C(C)=C/S.O  +9.9 ± 0.6  69.2 ± 0.6
CCC#CCO>>C=C=C=CC.O  +17.8 ± 0.3  73.7 ± 0.2
CNC(C)(C)P(C)O>>C=PC(C)(C)NC.O  +37.2 ± 0.6  63.7 ± 0.6
C=C1C[C@@H](CCO)[C@H](C)C1>>C=C[C@@H]1CC(=C)C[C@H]1C.O  +10.8 ± 0.4  70.7 ± 0.4
C[C@@H](N)[C@@H](F)NO>>CC(N)C(=N)F.O  -30.2 ± 0.5  65.9 ± 0.5
CC[C@@]1(O)PNC[C@@H]1CN>>C/C=C1/PNCC1CN.O  +12.6 ± 0.7  74.0 ± 0.7
CCCCCC(C)(O)OC>>C=C(CCCCC)OC.O  +18.0 ± 0.4  65.3 ± 0.4
C=C(CCCO)C(=O)C=O>>C=CCC(=C)C(=O)C=O.O  +12.2 ± 0.4  72.3 ± 0.4
OCCC1CC=CS1>>C=CC1CC=CS1.O  +12.4 ± 0.6  73.9 ± 0.6
CC[C@@H](F)C#C[C@H](N)CO>>C=C(N)C#CC(F)CC.O  +7.6 ± 0.7  70.5 ± 0.7
CCO[C@@H](C=S)[C@H](C)O>>C=CC(C=S)OCC.O  +16.4 ± 0.6  73.2 ± 0.6
CCN(O)CCC1CC1>>CC/N=C/CC1CC1.O  -24.1 ± 0.6  58.9 ± 0.6
CC=C=C(F)N(C)C(N)O>>CC=C=C(F)N(C)C=N.O  +8.2 ± 0.7  46.5 ± 0.7